Lowest calculated barriers found (gas phase, electronic energies; products apart; closed-shell steps only; from a machine-learned potential)

Start: Fc1ccc(C2=CC2)cc1

| product | reaction energy (kJ/mol) | barrier (kJ/mol) |
|---|---|---|
| FC1=CCC(=C2C=C2)C=C1 | 159 ± 3 | 331 ± 3 |
| FC1=C[C@H]2C3=C2[C@H]2[C@@H](C3)[C@@H]12 | 215 ± 3 | 577 ± 9 |


Start: N#CCC1=CC1B(O)O

| product | reaction energy (kJ/mol) | barrier (kJ/mol) |
|---|---|---|
| N#C/C=C\C=C/B(O)O | -163 ± 3 | 268 ± 3 |
| C#N.C=C1C=C1B(O)O | 116 ± 3 | 295 ± 3 |
| OB(O)[C@H]1C=C1[C@@H]1C=N1 | 182 ± 3 | 327 ± 9 |


Start: COc1ccc(C2=CC2NC(C)=O)cc1

| product | reaction energy (kJ/mol) | barrier (kJ/mol) |
|---|---|---|
| C.COc1ccc(C2=CC2N=C=O)cc1 | 68 ± 4 | 364 ± 4 |
| C=O.CC(=O)NC1C=C1c1ccccc1 | 59 ± 4 | 449 ± 4 |